Loss of acetaldehyde, calculated reaction energy (gas phase, no zero-point energy; products apart; closed-shell steps only; ±0.4 kcal/mol)

(reaction energy; kcal/mol)
C=COC(C)(S)C(=C)C → C=C(C)C(C)=S.CC=O: -1.3
C=C(CC)C(C)OCC → C/C=C(/C)CC.CC=O: +5.4
C=C(CC)C(C)OCC → C/C=C(\C)CC.CC=O: +5.5
CC[C@@]1(C)C=C(C[C@@H](C)O)O1 → CC=O.CCC1(C)C=C(C)O1: +15.5
CCC(=N)CC(C)O → CC=O.CCC(C)=N: +16.4
C=COC1(C)CCCC1 → CC1=CCCC1.CC=O: +4.7